Loss of methanol, calculated reaction energy and barrier (electronic energies, gas phase; products apart; closed-shell steps only; ±0.03 eV)

reaction energy, barrier in eV
CO[C@](O)(F)[C@H]1CC=C1C>>CC1=CC/C1=C(/O)F.CO  1.41  3.43
CO[C@]1(C)[C@H](O)C1(C)C>>C=C1C(O)C1(C)C.CO  1.27  3.50
COCN=C(C)C>>C=NC(=C)C.CO  0.89  2.43
CONC(C)/C(S)=C\N>>CC(=N)/C(S)=C\N.CO  -1.29  2.63
COCNC1(N)CC1>>C=NC1(N)CC1.CO  0.69  2.56
C=C(C)[C@](C)(N)[C@@H](C)OC>>C=CC(C)(N)C(=C)C.CO  0.84  3.16
CO/C(N)=C\NP(C)F>>CO.CP(F)NC=C=N  1.28  2.64
CCC(C)(F)NCOC>>C=NC(C)(F)CC.CO  0.71  2.64
C=C(OC)C(C)CN>>C#CC(C)CN.CO  1.50  3.59
C=CN(CS)C(O)OC>>C=CN(C=O)CS.CO  0.02  1.73